Calculated barriers (gas phase, no zero-point energy; closed-shell steps only)

O[C@@H:1]1N=C2CO[C@H:2]21>>O/[CH:1]=N/C1=[CH:2]OC1
broken C1-C2
Ea = 44 ± 2 kJ/mol

O[C@@H:1]1[N:2]=[C:3]2CO[C@@H:4]12>>O/[CH:1]=[CH:4]/OC[C:3]#[N:2]
broken C1-N2, C3-C4
Ea = 126 ± 2 kJ/mol

O[C@@H]1N=[C:1]2[CH2:2][O:3][C@@H:4]12>>OC(N=[C:1]=[CH2:2])[CH:4]=[O:3]
broken C1-C4, C2-O3
Ea = 129 ± 9 kJ/mol


C#C/[C:1](C[c:3]1ccc(F)c[cH:4]1)=N/[OH:2]>>C#C[C@:1]1(N=[O:2])C[C@:3]12C=CC(F)=C[CH2:4]2
broken O2-H5; formed C1-C3, C4-H5
Ea = 253 ± 4 kJ/mol